Substitution at carbon, calculated barrier and reaction energy (gas phase, electronic energies; relative to the pair in contact; products in contact; closed-shell steps only; machine-learned potential)

(barrier, reaction energy; kJ/mol)
CC(=O)OC1=CC1.[CH2-]C#N → CC(=O)CC#N.[O-]C1=CC1: 6 ± 3, -136 ± 3
COC1=CC1.C[O-] → COC.[O-]C1=CC1: 34 ± 2, -136 ± 1
BrC1=CC1.C=C[O-] → C=COC1=CC1.[Br-]: 46 ± 2, -103 ± 2
C=[N+]([O-])[O-].COCOCOC → CC[N+](=O)[O-].COCOC[O-]: 158 ± 3, -40 ± 3
CP(C)C1=CC1.[C-]#N → CC#N.C[P-]C1=CC1: 176 ± 2, 5 ± 2
C=[N+]([O-])[O-].COCOCOC → C=[N+]([O-])OC.COCOC[O-]: 328 ± 3, 99 ± 3